[1,3] shift of a group, calculated (gas phase, electronic energies; closed-shell steps only; from a machine-learned potential)

(reaction energy; kJ/mol)
[SiH3]C#CCS>>C=C=C([SiH3])S  14 ± 2
CS(=O)C#CCCN>>CC(=C=S=O)CCN  -61 ± 2
NN(C=O)C(=C=O)CO>>NC(=O)/C(CO)=N\C=O  -177 ± 3
CC#C[N+](=O)[O-]>>CC(=O)C#[N+][O-]  -214 ± 2
NC1/C(=C\F)P1O>>N/C=C1\C(F)P1O  -7 ± 2
CCCC#COC>>CCCC(C)=C=O  -167 ± 1
C#CCNC(C)=O>>C#CCOC(C)=N  69 ± 2
CC#C[Si](C)(C)C>>CC(C)=C=[Si](C)C  143 ± 2
OCCCC#CCF>>C=C=C(F)CCCO  3 ± 2
O=C(F)N=C=C1CC1>>C=C1C/C1=N/C(=O)F  11 ± 2
C=C1C(=O)C=C1C(C)(N)N>>C=C1C(=O)C(N)/C1=C(/C)N  -27 ± 3
FCC#CCCF>>C=C=C(F)CCF  2 ± 2
CC1=CC(O)CS1>>CC(=S)[C@@H]1C[C@@H]1O  95 ± 2
C/N=C(/Br)OC#CC(C)=O>>CC#CC(=O)O/C(Br)=N\C  -100 ± 3
C#CCOC(F)(F)F>>C=C=COC(F)(F)F  1 ± 2